Lowest calculated barriers found (electronic energies, gas phase; products apart; closed-shell steps only; ±0.6 kcal/mol)

C=N/C(=C/OC)CC

| product | barrier (kcal/mol) | reaction energy (kcal/mol) | kind |
|---|---|---|---|
| CCC1=NCC1OC | 30.7 | +1.4 | ring closure (ring of 4) |
| CC/C(=N\C)C1CO1 | 94.2 | +0.8 |  |
| CO/C=C1\CCCN1 | 95.2 | -11.9 |  |

CC[C@]1(N)OC[C@@]1(C)O

| product | barrier (kcal/mol) | reaction energy (kcal/mol) | kind |
|---|---|---|---|
| C=C(C)O.CCC(N)=O | 60.6 | -11.0 | retro-[2+2] cycloaddition |
| CCC1(N)OC=C1C.O | 78.2 | +18.6 | loss of water |
| CCC(N)(OC)C(C)=O | 81.1 | -6.6 |  |

C[CH+]C(CO)C(C)(C)C

| product | barrier (kcal/mol) | reaction energy (kcal/mol) | kind |
|---|---|---|---|
| C=CC(C[OH2+])C(C)(C)C | 4.7 | -5.8 | [1,5] hydrogen shift |
| CC(C=[OH+])CC(C)(C)C | 5.2 | -16.6 |  |
| CCC(C=[OH+])C(C)(C)C | 8.4 | -17.5 | [1,3] hydrogen shift |

O=C1NCCC(F)O1

| product | barrier (kcal/mol) | reaction energy (kcal/mol) | kind |
|---|---|---|---|
| OC1=NCCC(F)O1 | 47.7 | +12.7 | [1,3] hydrogen shift |
| O=CCCNC(=O)F | 59.3 | +4.0 |  |
| F.O=C1NCC=CO1 | 62.3 | +18.6 | loss of hydrogen fluoride |
| O=C=NCCC(O)F | 71.0 | +11.5 |  |
| NC/C=C\F.O=C=O | 80.0 | +17.2 | loss of carbon dioxide |
| O=CNCCC(=O)F | 81.9 | +1.0 |  |
| O=C(O)NC/C=C/F | 83.3 | +12.5 |  |
| O=C1NCC(CF)O1 | 101.4 | +6.2 |  |
| C=NC(=O)OC(C)F | 117.3 | +23.4 |  |